Computed activation energies (gas phase, electronic energies; relative to separate molecules; from a machine-learned potential)

Reactant: CN=[N+]=[N-].COP(=O)(OC)OC
Product: COP1(OC)(OC)ON=NN1C
Barrier: 43.1 ± 0.8 kcal/mol

Reactant: CN=[N+]=[N-].COP(=O)(OC)OC
Product: CO[P+](OC)(OC)OC.[N-]=[N+]=[N-]
Barrier: 78.1 ± 0.9 kcal/mol


Reactant: COO.COP(=O)(OC)OC
Product: COOP(O)(OC)(OC)OC
Barrier: 25.6 ± 0.8 kcal/mol


Reactant: CN.COP(=O)(OC)OCN
Product: CNP(O)(OC)(OC)OCN
Barrier: 39.1 ± 0.8 kcal/mol

Reactant: CN.COP(=O)(OC)OCN
Product: C.COP(=O)(OCN)OCN
Barrier: 80.1 ± 0.8 kcal/mol


Reactant: BC.COP(=O)(OC)OC
Product: C.CO[P+]1(OC)O[BH2-]CO1
Barrier: 32.1 ± 0.7 kcal/mol

Reactant: BC.COP(=O)(OC)OC
Product: COP1(O)(OC)C[BH2-][O+]1C
Barrier: 58.0 ± 0.7 kcal/mol

Reactant: BC.COP(=O)(OC)OC
Product: CBOC.CO[PH](=O)OC
Barrier: 67.4 ± 0.7 kcal/mol

Reactant: BC.COP(=O)(OC)OC
Product: BCC.COP(=O)(O)OC
Barrier: 86.8 ± 0.8 kcal/mol


Reactant: COP(=O)(OC)OCC(C)=O.[CH3][Mg][Cl]
Product: C=C1COP(OC)(OC)([OH+][Mg-]([CH3])[Cl])O1
Barrier: 44.4 ± 1.0 kcal/mol


Reactant: COP(=O)(OC)OCCF.O=[O+][O-]
Product: COP(=O)(OC)OC(CF)OOO
Barrier: 25.9 ± 2.2 kcal/mol

Reactant: COP(=O)(OC)OCCF.O=[O+][O-]
Product: COP1(OC)(OCCF)OOOO1
Barrier: 41.6 ± 1.0 kcal/mol